Calculated reactions, lowest barriers found (electronic energies, gas phase; products apart; closed-shell steps only; from a machine-learned potential, ±2 kJ/mol)

reaction, barrier, reaction energy (kJ/mol)
C[C@]1(O)CCC[C@@]1(C)O -> CCCC(C)(O)C(C)=O | 324 | 7
C[C@]1(O)CCC[C@@]1(C)O -> C.CC1(O)CCCC1=O | 390 | 34
CC(F)(C=O)C(=N)O -> C/C(F)=C\O.N=C=O | 146 | 52
CC(F)(C=O)C(=N)O -> CC(F)(C=O)C(N)=O | 147 | -58
CC(F)(C=O)C(=N)O -> C/C(F)=C\O.N#CO | 223 | 156
CC(F)(C=O)C(=N)O -> C/C(F)=C/O.N#CO | 236 | 140
CC(F)(C=O)C(=N)O -> C=C(C=O)C(=N)O.F | 265 | 49
CC(F)(C=O)C(=N)O -> CC(F)(C#N)C=O.O | 291 | 61
CC(F)(C=O)C(=N)O -> CC(=C=O)C(=N)O.F | 335 | 25
CC(F)(C=O)C(=N)O -> CC(F)C=O.N=C=O | 366 | 14
C=C1OCC(SC)=CC1S -> CSC1=C[C@@H]2S[C@]2(C)OC1 | 168 | -31
C=C1OCC(SC)=CC1S -> C=C(SC)[C@@H]1CC(=O)[C@@H]1S | 193 | 0
C=C1OCC(SC)=CC1S -> C=C=C(S)/C=C(\CO)SC | 314 | 102
C=C1OCC(SC)=CC1S -> C#CC(S)/C=C(\CO)SC | 336 | 129
CC(C)=C=C(C)SCO -> C=O.CC(=S)C=C(C)C | 131 | 24
CC(C)=C=C(C)SCO -> CC#CC(C)C.OC=S | 168 | 46
CC(C)=C=C(C)SCO -> C=O.CC(C)=C=C(C)S | 227 | 87
CC(C)=C=C(C)SCO -> CC1=C(C(C)C)OCS1 | 262 | -88
CO/N=C/C(O)OC -> CO.CO/N=C/C=O | 210 | 52
CON(CO)C(=S)Cl -> C=O.CO/N=C(/S)Cl | 137 | 92
CON(CO)C(=S)Cl -> C=O.OC/N=C(/S)Cl | 159 | -59
CON(CO)C(=S)Cl -> C=O.CO/N=C(\S)Cl | 173 | 85
CON(CO)C(=S)Cl -> C=O.OC/N=C(\S)Cl | 189 | -52